[1,3] hydrogen shift, calculated reaction energy (gas phase, no zero-point energy; closed-shell steps only; machine-learned potential, ±2 kJ/mol)

(reaction energy; kJ/mol)
- C=C(C=C=NC)CO → C=N/C=C\C(=C)CO: -31
- CCO/N=C(\O)[SiH2]CC → CCON/C(O)=[SiH]/CC: +178
- N=N[C@@H]1C[C@@H]1Cl → N/N=C1\CC1Cl: +32
- COC[C@@H]1C[C@@H]1N → COC[C@@H]1[CH-][C@@H]1[NH3+]: +277
- C=C=C(C)/C=C/Cl → C=CC(=C)/C=C/Cl: -42
- CCCC1=NC(S)=CC1 → CCCC1=[NH+]C([S-])=CC1: +54
- N=NCCCN=C=S → N/N=C/CCN=C=S: -20
- CC(=S)CCON → C=C(S)CCON: +19
- CC(=S)C1=CCCC(C)(C)C1 → C=C(S)C1=CCCC(C)(C)C1: +30
- C=NCC1=COCC1=O → C=NCc1cocc1O: +20